Ring closure (ring of 5): 12 computed examples (gas phase, no zero-point energy; closed-shell steps only)

barrier in kJ/mol
C[C+]1CCC(c2ccc(F)cc2)C1>>C[C@]12CC[C@H](C1)C1=C[CH+]C(F)=C[C@H]12  27 ± 4
C[C+]1CCC(c2ccccc2)C1>>C[C@]12CC[C@H](C1)C1=C[CH+]C=C[C@@H]12  50 ± 2
CCCCC(=O)N=[N+]=[N-]>>CCCCc1nnno1  75 ± 3
Cl/C=[O+]\Cc1ccncc1>>Cl[C@H]1OCC2=CC=[N+]=C[C@H]21  81 ± 3
COC(=O)CCCCC(=O)N=[N+]=[N-]>>COC(=O)CCCCc1nnno1  79 ± 4
C=C1/C(=N/N)NC1CN=S>>[NH2+]=NC1=C2CN([S-])CC2N1  103 ± 9
N#CCCCCC(=O)N=[N+]=[N-]>>N#CCCCCc1nnno1  84 ± 3
OB(O)C/N=C/c1ccco1>>OB(O)CN1C=C2C=CC1O2  359 ± 3
C[C+]1CCC(c2ccc(Cl)cc2)C1>>C[C@]12CC[C@H](C1)C1=C[CH+]C(Cl)=C[C@H]12  26 ± 4
C[C+]1CCC(c2ccc(C#N)cc2)C1>>C[C@]12CC[C@H](C1)C1=C[CH+]C(C#N)=C[C@H]12  36 ± 4
Cl/C=[O+]\Cc1ccncc1>>Cl[C@H]1OCC2=CC=[N+]=C[C@@H]21  121 ± 3
C/N=C(/CCO)CC(P)=C=O>>C[N+]1=C(CCO)CC(P)=C1[O-]  107 ± 3